Addition, calculated (gas phase, no zero-point energy; relative to separate molecules; closed-shell steps only; from a machine-learned potential)

(barrier; kcal/mol)
CC(=O)C(Cl)Br.N=C1C=C(S)N1 | C[C@@](O)([C@H]1C(=N)NC1=S)[C@H](Cl)Br | 12.4 ± 0.8
CCC(C)ON.NCOC=C=O | CC(CCC(=O)COCN)ON | 53.3 ± 0.8
O=C1CCPO1.O=CC/C=C/O | O=C1CCP(OCC/C=C/O)O1 | 32.7 ± 0.8
C=C1CCPO1.C[C@@H]1N[C@H]1P | C[C@]1(C[C@H]2CCPO2)N[C@H]1P | 97.6 ± 0.8
NC(=O)C1C=N1.NNC(O)C=S | NN[C@@H](C=S)O[C@H]1N[C@@H]1C(N)=O | 40.8 ± 0.8
C=C=CCCP.O=c1ocns1 | C=C(/C=C\CP)C1(O)OC=NS1 | 45.4 ± 0.8
N#CC(N)=S.NC1=CCC1P | NC(=S)/C=N/C1CC(P)=C1N | 37.9 ± 0.8
C=C1OP1.C=NC(O)F | CC1(C/N=C(/O)F)OP1 | 35.6 ± 0.6
C/C=C1/CN1.O=C1CONO1 | C[C@@H]([C@H]1CN1)N1OCC(=O)O1 | 66.0 ± 0.8
CNC1=C(F)C1.FCP1CO1 | CNC1(P2(=CF)CO2)CC1F | 37.3 ± 0.9
C/C=N/C=N.CC(Cl)CCP | CC/N=C\NC(C)(Cl)CCP | 61.0 ± 2.1
C=CPC(C)Cl.OC1=NC1 | C[C@@H](Cl)P[C@H](C)N1CC1=O | 30.4 ± 0.7
C=C1OP1.C=NC(O)F | O/C(F)=N/CCC1OP1 | 35.5 ± 0.6
C=C=O.PC1=NCC=C1 | CC(=O)C1C=CN=C1P | 27.6 ± 0.6
C=C=CCCP.O=c1ocns1 | C#C[C@@H](CCP)O[C@H]1OC=NS1 | 59.8 ± 0.9